Computed reactions, easiest found (gas phase, electronic energies; products apart; closed-shell steps only; from a machine-learned potential, ±0.7 kcal/mol)

reaction, reaction energy, barrier (kcal/mol)
CC/C(O)=C/C(C)C(P)=S>>CCC1=C[C@H](C)[C@](P)(S)O1,-3.3,34.3
CC/C(O)=C/C(C)C(P)=S>>CCC(=O)CC(C)C(P)=S,-8.5,41.2
CC/C(O)=C/C(C)C(P)=S>>CC/C(O)=C/C(C)C(=P)S,3.6,42.5
CC/C(O)=C/C(C)C(P)=S>>CC[C@]1(O)C[C@@H](C)C(=S)P1,-13.6,49.7
CC/C(O)=C/C(C)C(P)=S>>C/C=C/C(=O)CC.PC=S,17.8,53.0
CC#CC(C)O[N+](=O)[O-]>>CC#CC(C)=O.O=NO,-22.8,43.9
CC#CC(C)O[N+](=O)[O-]>>C=CC#CC.O=[N+]([O-])O,15.3,44.8
C[C@@](F)(C(F)F)[C@@](C)(O)Cl>>CC(=O)C(C)(F)C(F)F.Cl,8.8,37.0
C[C@@](F)(C(F)F)[C@@](C)(O)Cl>>CC(=C(F)F)C(C)(O)Cl.F,20.5,78.2
C[C@@](F)(C(F)F)[C@@](C)(O)Cl>>C=C(Cl)C(C)(F)C(F)F.O,20.6,83.2
C[C@@](F)(C(F)F)[C@@](C)(O)Cl>>CC(=O)Cl.CC(F)C(F)F,8.0,95.5
C[C@@](F)(C(F)F)[C@@](C)(O)Cl>>C.CC(F)(C(=O)Cl)C(F)F,12.0,98.0
C/[NH+]=C\[BH-](C)Cl>>CNCB(C)Cl,-15.4,4.7
C/[NH+]=C\[BH-](C)Cl>>CNC(C)BCl,-2.7,12.9
C/[NH+]=C\[BH-](C)Cl>>CB/C=N\C.Cl,38.5,41.3
C/[NH+]=C\[BH-](C)Cl>>C.CB(Cl)C=N,-5.2,66.0